Calculated reactions, lowest barriers found (electronic energies, gas phase; products apart; closed-shell steps only)

{
 "reactant": "CCOC[SiH](/C=N\\C)OC",
 "reactions_kcal_mol": [
  {
   "product": "CCO[Si](C)(/C=N\\C)OC",
   "reaction_energy": -52.2,
   "barrier": 63.8,
   "error": 0.7
  },
  {
   "product": "C/N=C\\[SiH](CO)OC.C=C",
   "reaction_energy": 19.9,
   "barrier": 70.8,
   "error": 0.7,
   "type": "loss of ethylene"
  },
  {
   "product": "C=NC.CCOC/[Si-]=[O+]\\C",
   "reaction_energy": 41.2,
   "barrier": 75.7,
   "error": 2.1
  },
  {
   "product": "CCOC[SiH]([C]NC)OC",
   "reaction_energy": 31.6,
   "barrier": 81.2,
   "error": 0.7,
   "type": "[1,2] hydrogen shift"
  },
  {
   "product": "C/N=C\\[Si-]=[O+]\\C.C=O.CC",
   "reaction_energy": 50.8,
   "barrier": 83.2,
   "error": 0.7
  },
  {
   "product": "CCOC/[Si](=C\\NC)OC",
   "reaction_energy": 25.6,
   "barrier": 86.1,
   "error": 0.8,
   "type": "[1,3] hydrogen shift"
  },
  {
   "product": "CCOC[Si](C)(O)/C=N\\C",
   "reaction_energy": -25.7,
   "barrier": 112.4,
   "error": 2.2
  }
 ]
}